Isomers, calculated energies in kJ/mol (electronic energies, gas phase; best shapes found; ±3 kJ/mol)

CC#CC=C=NC/C=C\N  0
CC#CC=C=NC/C=C/N  7
CC#CC#CN1CC1CN  107
CC#C[C@@H]1[C]N2C[C@H]2CN1  217
C=[N+](C#CC#CC)[CH-]CN  233
CC1=C=C1[C]N1CC1CN  326
CC#CC#C[NH+]1[CH-]C1CN  347